Loss of hydrogen sulfide, calculated reaction energy and barrier (electronic energies, gas phase; products apart; closed-shell steps only)

(reaction energy, barrier; kcal/mol)
CCC(S)C(Cl)=C(C)C → C=C(C)/C(Cl)=C\CC.S: 20.9 ± 0.6, 58.4 ± 0.6
CC(CS)CC(C)(C)P → C=C(C)CC(C)(C)P.S: 17.9 ± 0.6, 72.6 ± 0.6
CSC(C)(S)CCO → C=C(CCO)SC.S: 17.1 ± 0.6, 56.2 ± 0.6
CCOCC#CSS → CCOC=C=C=S.S: 7.2 ± 0.6, 56.2 ± 0.6
CC[C@@H](S)[C@](C)(S)CC → C=C(CC)C(S)CC.S: 19.2 ± 0.6, 62.2 ± 0.6
CO[C@@H](S)[C@@H](C)S → C/C=C(/S)OC.S: 21.3 ± 0.5, 73.7 ± 0.5
N[C@@]1(Cl)CC[C@H](S)C1 → NC1(Cl)CC=CC1.S: 19.3 ± 0.6, 71.5 ± 2.1
SCCCCC#CCBr → C=CCCC#CCBr.S: 21.7 ± 0.6, 76.0 ± 0.6
CC[C@@](S)(CON)[C@H](C)S → C/C=C(/CON)C(C)S.S: 19.9 ± 0.7, 69.7 ± 2.1
CO[C@@H](S)[C@@H](C)S → CO/C=C(\C)S.S: 22.6 ± 0.5, 58.6 ± 0.5